Calculated barriers (electronic energies, gas phase)

reaction, barrier (kcal/mol)
O=C(CO)C[N+](=O)[O-]>>C=[N+]([O-])OC(=O)CO  48.6 ± 0.6
O=C(CO)C[N+](=O)[O-]>>O=[N+](O)C/C([O-])=C/O  57.0 ± 2.1
O=C(CO)C[N+](=O)[O-]>>C=O.C=[N+]([O-])O.[C-]#[O+]  58.4 ± 0.6
O=C(CO)C[N+](=O)[O-]>>O=C(/C=[N+](/[O-])O)CO  59.2 ± 0.6
O=C(CO)C[N+](=O)[O-]>>O=NOCC(=O)CO  66.0 ± 0.6